Computed activation energies (electronic energies, gas phase; relative to separate molecules; closed-shell steps only; from a machine-learned potential)

Start: BrC1=NNCC1.CC(C)C(N)Cl

| product | barrier (kcal/mol) | kind |
|---|---|---|
| Br.CC(C)C(Cl)NC1=NNCC1 | 37.5 ± 0.9 |  |
| CC(C)[C@@](N)(Cl)[C@]1(Br)CCNN1 | 91.8 ± 0.8 | addition |

Start: NC=C=COO.O=Nc1n[nH]o[nH]o1

| product | barrier (kcal/mol) | kind |
|---|---|---|
| N=C/C(=C\OO)ONc1n[nH]o[nH]o1 | 9.3 ± 1.1 | addition |

Start: C[C@@H]1CC2=CCS[C@@]21Cl

| product | barrier (kcal/mol) | kind |
|---|---|---|
| CC1CC2=C1SC=C2.Cl | 31.0 ± 0.6 | loss of hydrogen chloride |
| C=C[C@@]1(Cl)C[C@@H](C)C1=S | 50.0 ± 0.6 |  |

Start: CC(=C=N)C[C@@H](Cl)[C@@H](C)N

| product | barrier (kcal/mol) | kind |
|---|---|---|
| C[C@@H]1C[C@@H](Cl)[C@@H](C)NC1=N | 50.1 ± 0.7 |  |
| C[C@H]1C[C@@H](Cl)[C@@H](C)NC1=N | 52.0 ± 0.7 |  |
| CC(=C=N)C/C=C(\C)N.Cl | 59.9 ± 0.7 | loss of hydrogen chloride |
| C=C(Cl)C(C)N.CC#CN | 63.9 ± 0.7 |  |
| C[C@H](C#N)C[C@@H](Cl)[C@@H](C)N | 66.3 ± 0.7 |  |
| C[C@@H](N)[C@H](Cl)C[C@@]1(C)C=N1 | 66.8 ± 0.7 |  |
| CC(=C=N)CCCl.CC=N | 104.9 ± 0.7 |  |

Start: C1C[C@@H]2C[C@H](C1)O2

| product | barrier (kcal/mol) | kind |
|---|---|---|
| C=CCCCC=O | 56.6 ± 0.3 |  |
| OC1CC=CCC1 | 64.7 ± 0.3 |  |
| [CH-]1[C@@H]2CCC[C@H]1[OH+]2 | 89.8 ± 0.3 | hydrogen shift |

Start: O=C1SCC=NC1F

| product | barrier (kcal/mol) | kind |
|---|---|---|
| C=C/N=C/F.O=C=S | 43.9 ± 0.6 | retro-[4+2] cycloaddition |
| C=C/N=C\F.O=C=S | 46.2 ± 0.6 | retro-[4+2] cycloaddition |
| F.O=c1cnccs1 | 52.4 ± 0.6 | loss of hydrogen fluoride |
| O=C1C=NC(F)CS1 | 61.1 ± 0.6 | [1,3] shift of a group |
| O=C=C(F)/N=C\CS | 67.5 ± 0.6 |  |
| O=CC(F)/N=C\C=S | 72.1 ± 0.7 |  |
| O=CC1(F)N=CCS1 | 109.8 ± 0.6 |  |

Start: CC(C)/C([SiH3])=C(\CN)CCO

| product | barrier (kcal/mol) | kind |
|---|---|---|
| CC(C)[C@@H]1[SiH2]OCC[C@H]1CN | 55.1 ± 0.8 |  |
| C/C(CN)=C(\[SiH3])C(C)C.C=O | 89.4 ± 0.8 | loss of formaldehyde |

Start: C=C(CF)ON.O=C1CNC1Cl

| product | barrier (kcal/mol) | kind |
|---|---|---|
| CC(CF)(ON)OC1=C(Cl)NC1 | 35.0 ± 0.8 | addition |